Calculated barriers (electronic energies, gas phase; from a machine-learned potential, ±0.7 kcal/mol)

Reactions of CCC1=C(CCl)C(CBr)O1

| product | barrier (kcal/mol) | kind |
|---|---|---|
| CCC(=O)/C(=C\CBr)CCl | 29.2 | ring opening |